Calculated relative energies of isomers, kJ/mol (gas phase, electronic energies; best shapes found; ±3 kJ/mol)

isomer,energy
COC/C(C=O)=C(/C)S,0
COCC(C=O)C(C)=S,0
C=C1S[C@H](O)[C@H]1COC,30
C=C1SOCC1COC,54